Calculated reactions (electronic energies, gas phase; products apart; closed-shell steps only; machine-learned potential)

CC1=C(C)[CH:1]([OH:2])[C:3](=[O:4])C1>>CC1=C(C)[C:1](=[O:2])[CH:3]([OH:4])C1
broken C1–H5, O2–H6; formed C3–H5, O4–H6
ΔE -6.4 ± 0.4 kcal/mol, barrier 45.4 ± 0.4 kcal/mol

CC1=C(C)[CH2:3]C(=O)[CH:1]1[OH:2]>>CC1=[CH:1]C(=O)[CH:3]=C1C.[OH2:2]
broken C1–O2, C3–H4; formed O2–H4
ΔE +12.3 ± 0.4 kcal/mol, barrier 66.8 ± 0.4 kcal/mol

CC1=C(C)[CH:1]([OH:2])[C:3](=[O:4])C1>>C/C(C[C:3][OH:4])=C(\C)[CH:1]=[O:2]
broken C1–C3, O2–H5; formed O4–H5
ΔE +66.5 ± 0.4 kcal/mol, barrier 73.2 ± 0.4 kcal/mol

C[C:1]1=[C:2](C)C([OH:3])C(=O)C1>>C[C@@H:1]1CC(=O)[C@@H]2[C@@:2]1(C)[O:3]2
broken O3–H4; formed C1–H4, C2–O3
ΔE +11.8 ± 0.4 kcal/mol, barrier 74.6 ± 0.4 kcal/mol

CC1=C([CH3:1])CC(=O)[CH:2]1[OH:3]>>CC1=[CH:2]C(=O)CC1=[CH2:1].[OH2:3]
broken C1–H4, C2–O3; formed O3–H4
ΔE +5.5 ± 0.4 kcal/mol, barrier 81.8 ± 0.4 kcal/mol

CC1=C(C)[CH:1](O)C(=[O:2])C1>>CC1=C(C)[C:1](O)=C([OH:2])C1
broken C1–H3; formed O2–H3
ΔE +9.4 ± 0.4 kcal/mol, barrier 83.6 ± 0.4 kcal/mol

* * *

C[C@@]1([C@@H:2]([CH3:1])[Cl:3])CCCC1=S>>CC1([CH:2]=[CH2:1])CCCC1=S.[ClH:3]
broken C1–H4, C2–Cl3; formed Cl3–H4
ΔE +21.9 ± 0.7 kcal/mol, barrier 55.6 ± 0.7 kcal/mol

C[C@@H:1](Cl)[C@:2]1(C)CCC[C:3]1=S>>C/[C:1](Cl)=[C:2](\C)CCC[CH:3]=S
broken C1–H4, C2–C3; formed C3–H4
ΔE +21.9 ± 0.7 kcal/mol, barrier 60.2 ± 0.7 kcal/mol

C[C@@H](Cl)[C@@]1(C)C(=S)[CH2:3][CH2:2][CH2:1]1>>C[C@@H](Cl)[C@@](C)(C(=S)[CH3:3])[CH:1]=[CH2:2]
broken C1–H4, C2–C3; formed C3–H4
ΔE +21.6 ± 0.7 kcal/mol, barrier 91.1 ± 2.1 kcal/mol

* * *

CC/C([CH3:1])=[CH:2]/C(O)[CH:3]=[NH:4]>>CCC(=[CH2:1])[C@@H:2]1[C@@H](O)[C@@H:3]1[NH2:4]
broken C1–H5; formed C2–C3, N4–H5
ΔE +16.4 ± 0.6 kcal/mol, barrier 40.4 ± 0.7 kcal/mol

CC/C(=C/[CH:2](C=N)[OH:3])[CH3:1]>>CCC(/C=[CH:2]/C=N)=[CH2:1].[OH2:3]
broken C1–H4, C2–O3; formed O3–H4
ΔE +8.5 ± 0.6 kcal/mol, barrier 65.8 ± 0.6 kcal/mol

CC/C(C)=C/[CH:1](O)C=[NH:2]>>CC/C(C)=C/[C:1](O)=C\[NH2:2]
broken C1–H3; formed N2–H3
ΔE +0.7 ± 0.6 kcal/mol, barrier 72.1 ± 0.6 kcal/mol

CC/[C:1](C)=[CH:2]/C(C=N)[OH:3]>>CC[C@H:1](C)[C@H:2]1[C@H](C=N)[O:3]1
broken O3–H4; formed C1–H4, C2–O3
ΔE +11.6 ± 0.6 kcal/mol, barrier 76.1 ± 0.6 kcal/mol

CC/C(C)=[CH:1]/[CH:2](C=N)[OH:3]>>CCC(C)=[C:1]=[CH:2]C=N.[OH2:3]
broken C1–H4, C2–O3; formed O3–H4
ΔE +21.9 ± 0.6 kcal/mol, barrier 81.1 ± 0.6 kcal/mol

CC/[C:1](C)=[CH:2]/C(O)C=[NH:3]>>CC[C@:1]1(C)[CH2:2][C@H](O)C=[N:3]1
broken N3–H4; formed C1–N3, C2–H4
ΔE -13.9 ± 0.6 kcal/mol, barrier 87.6 ± 0.6 kcal/mol

* * *

CCCN(N)[C:1](C)(N)[CH2:2][OH:3]>>CCCN(N)[CH:1](C)N.[CH2:2]=[O:3]
broken C1–C2, O3–H4; formed C1–H4
ΔE +22.1 ± 0.7 kcal/mol, barrier 88.8 ± 0.7 kcal/mol